Substituent effects on [R]CN=C=S with phosphine (addition), computed (gas phase, electronic energies; relative to separate molecules; closed-shell steps only; lowest routes found; from a machine-learned potential)

R = 2-oxopropyl: CC(=O)CCN=C=S.P → CC(=O)CC/N=C(\P)S

| R | barrier (kcal/mol) | reaction energy (kcal/mol) |
|---|---|---|
| fluoromethyl | 35.2 ± 0.5 | -3.0 ± 0.5 |
| mercapto | 36.8 ± 0.4 | -5.1 ± 0.4 |
| propynyl | 37.5 ± 0.6 | -4.4 ± 0.6 |
| isopropyl | 38.4 ± 0.6 | -2.3 ± 0.6 |
| methyl | 38.6 ± 0.4 | -2.5 ± 0.4 |
| hydroxymethyl | 39.8 ± 0.5 | -3.2 ± 0.5 |
| 2-oxopropyl | 58.0 ± 0.7 | -3.5 ± 0.6 |
| H | 58.3 ± 0.4 | -2.9 ± 0.3 |
| vinyl | 58.6 ± 0.5 | -2.7 ± 0.5 |
| methoxy | 59.0 ± 0.5 | -3.0 ± 0.5 |
| methoxycarbonyl | 59.2 ± 0.7 | -3.2 ± 0.6 |
| silyl | 59.8 ± 0.5 | -4.1 ± 0.4 |
| dihydroxyboryl | 60.2 ± 0.7 | -1.7 ± 0.6 |